Isomers by computed energy, kcal/mol (gas phase, no zero-point energy; best shapes found; ±0.7 kcal/mol)

isomer,energy
O=C1[C@@H]2C=C[C@@]1(Cl)S[C@H]2Cl,0.0
O=C1[C@H]2C=C[C@H](Cl)S[C@@]12Cl,32.6
O=C1[C@H](C(=S)Cl)[C@@H]1/C=C\Cl,41.8

---

isomer,energy
BOC(N)Cc1cccs1,0.0
[BH3-]OC(=[NH2+])Cc1cccs1,14.4
[BH3-][OH+]C(=N)Cc1cccs1,39.5
[BH3-]O/C([NH3+])=C/c1cccs1,49.0

---

isomer,energy
B/N=C\C(=C)C,0.0
BN=C=C(C)C,7.6
[BH3-][N+]#CC(=C)C,22.0
C=C(C)C1=[NH+][BH2-]1,30.1
BN[C]C(=C)C,44.9

---

isomer,energy
C/N=C(\C(C)=O)C(C)CO,0.0
CN/C(C(C)=O)=C(/C)CO,4.9
C=C(O)/C(=N\C)C(C)CO,9.5
C=[NH+]/C(=C(/C)[O-])C(C)CO,16.2